Isomers by computed energy, kcal/mol (electronic energies, gas phase; best shapes found; ±0.5 kcal/mol)

CC1=NC(F)OC1  0.0
CC1COC(F)=N1  2.0
CC(C=O)/N=C/F  13.4
CC(=C\O)/N=C/F  17.9
CC(=C/[O-])/[NH+]=C/F  34.1